Computed reactions, easiest found (gas phase, electronic energies; relative to separate molecules; machine-learned potential, ±0.7 kcal/mol)

CC(=O)O.CN(C)/C=C/O
1. CC(=O)OC(CO)N(C)C; energy change -18 kcal/mol, barrier 13 kcal/mol
2. CC(=O)OC(O)CN(C)C; energy change -20 kcal/mol, barrier 32 kcal/mol
3. C=C(O)OC(CO)N(C)C; energy change 10 kcal/mol, barrier 35 kcal/mol
4. C[C@H](O)O[C@@H](C=O)N(C)C; energy change 3 kcal/mol, barrier 50 kcal/mol